Computed reactions, easiest found (gas phase, electronic energies; products apart; closed-shell steps only; from a machine-learned potential)

reactant: CSCCC1CO1
product: CSC/C=C/CO
barrier: 60.7 ± 0.5 kcal/mol
reaction energy: -11.3 ± 0.5 kcal/mol

reactant: CSCCC1CO1
product: CSCCCC=O
barrier: 61.0 ± 2.1 kcal/mol
reaction energy: -21.7 ± 0.5 kcal/mol

reactant: CSCCC1CO1
product: CSCCC(C)=O
barrier: 62.1 ± 2.1 kcal/mol
reaction energy: -28.8 ± 0.5 kcal/mol

reactant: CSCCC1CO1
product: CSC/C=C\CO
barrier: 65.2 ± 0.5 kcal/mol
reaction energy: -9.9 ± 0.5 kcal/mol

reactant: CSCCC1CO1
product: C=CCO.[CH]SC
barrier: 75.7 ± 0.5 kcal/mol
reaction energy: +60.8 ± 0.5 kcal/mol